Isomers by computed energy, kcal/mol (gas phase, electronic energies; best shapes found; machine-learned potential)

O=C[C@@H]1CC=C[C@H]1C(=O)Cl  0.0
O[C@H]1OC(Cl)=C2C=CC[C@H]21  16.9 ± 0.7
O[C@@]1(Cl)OC=C2CC=C[C@H]21  17.6 ± 0.7
C=C[C@@H]1OC=C[C@@H]1C(=O)Cl  19.1 ± 0.7
O=C[C@@H]1C=C[C@@H]2[C@H]1[C@@]2(O)Cl  27.7 ± 0.7
O=C(Cl)[C@@H]1[C@@H]2C=C[C@H]1[C@H]2O  30.1 ± 0.7

CCCCC(=O)O  0.0
CCCCOC=O  14.7 ± 0.3
OC1CCCCO1  17.3 ± 0.3
O=CCCCCO  28.3 ± 0.3
O/C=C/CCCO  36.0 ± 0.3
OC[C@@H]1CC[C@@H]1O  38.8 ± 0.3
OCCCC1CO1  47.5 ± 0.3
O[C]CCCCO  76.4 ± 0.3

BC1=CC[Si@@H](N)[C@@H]1C  0.0
B/C(=C/C=[SiH]\N)CC  32.5 ± 0.6
B/C(=C/C[SiH]=N)CC  42.3 ± 0.6
B/C(=C/C)C(C)[SiH]=N  44.0 ± 0.6
B[C@H](C=C)[C@@H](C)[SiH]=N  53.2 ± 0.6

NC(=O)CCS  0.0
N=C(O)CCS  12.2 ± 0.4
NC1(O)CCS1  22.4 ± 0.4
N/C(O)=C\CS  22.8 ± 0.4
N[C@@]1(O)C[C@H]1S  36.8 ± 0.4

C/C=C([SiH3])/C(C)=N\O  0.0
CCC1([SiH3])ON=C1C  11.7 ± 0.6
CCC1=C(C)N([SiH3])O1  12.9 ± 0.6
CC/C([SiH3])=C(\C)N=O  13.8 ± 0.6
CCC(=[SiH2])/C(C)=N\O  17.7 ± 0.6

CNC(=O)OCC=O  0.0
C=NC(=O)OCCO  17.2 ± 0.6
CC1OC(=O)N(C)O1  28.2 ± 0.6
CN1OCCOC1=O  40.7 ± 0.6
CN(C=O)OCC=O  55.0 ± 0.6